Computed reactions and their energies (electronic energies, gas phase; reactants and products apart; closed-shell steps only)

# C=NOC(=O)/C(F)=N/C#N
- C#N.N#C/N=C(\F)C(=O)O: reaction energy -134 ± 3 kJ/mol  (loss of hydrogen cyanide)
# C=CC(C)(C)C.O=[O+][O-]
- CC(C)(C)C1COOO1: reaction energy -240 ± 2 kJ/mol  ([3+2] cycloaddition)
- C=C(OOO)C(C)(C)C: reaction energy -200 ± 2 kJ/mol  (addition)
# C=CCCO.CCO
- CCOC(C)CCO: reaction energy -86 ± 1 kJ/mol  (addition)
- CCOCCCCO: reaction energy -60 ± 1 kJ/mol  (addition)
- C=CCCOCC.O: reaction energy -16 ± 1 kJ/mol
# C=C(C)C(O)(S)S
- C=C(C)C(O)=S.S: reaction energy -2 ± 2 kJ/mol  (loss of hydrogen sulfide)
- C=C(C)C(=O)S.S: reaction energy -7 ± 2 kJ/mol  (loss of hydrogen sulfide)
- C=C(C)C(=S)S.O: reaction energy 5 ± 2 kJ/mol  (loss of water)
- CC1(C)SC1(O)S: reaction energy -29 ± 2 kJ/mol
- C[C@@]1(S)C[C@]1(O)S: reaction energy 32 ± 2 kJ/mol
- CC1(C)OC1(S)S: reaction energy 31 ± 2 kJ/mol
- C=CC.O=C(S)S: reaction energy 11 ± 2 kJ/mol  (loss of propene)
# CCC1=CCC(F)(SBr)C1
- CCC1=CCC(SBr)=C1.F: reaction energy 35 ± 3 kJ/mol  (loss of hydrogen fluoride)
- CCC1=CC=C(SBr)C1.F: reaction energy 34 ± 3 kJ/mol  (loss of hydrogen fluoride)
# COC(=O)C(C)CN
- CO[C@@]1(O)NC[C@H]1C: reaction energy 116 ± 2 kJ/mol
- CC1CNC1=O.CO: reaction energy 110 ± 2 kJ/mol  (loss of methanol)
- CO/C(O)=C(\C)CN: reaction energy 100 ± 2 kJ/mol  ([1,3] hydrogen shift)
- C=N.CCC(=O)OC: reaction energy 97 ± 2 kJ/mol
# O=C(O)C/C=C/CC(=O)O
- C=CCCC(=O)O.O=C=O: reaction energy -19 ± 2 kJ/mol  (loss of carbon dioxide)
- O=C(O)C/C=C/C=C(O)O: reaction energy 81 ± 2 kJ/mol  ([1,3] hydrogen shift)
- O=C(O)CC1CCC(=O)O1: reaction energy -40 ± 2 kJ/mol
- O=C(O)CC1=CCC1(O)O: reaction energy 117 ± 2 kJ/mol
# C/C=C(/Br)C=O.O[C@@H]1CO[C@H]1S
- C[C@@H](S[C@@H]1OC[C@H]1O)[C@H](Br)C=O: reaction energy -93 ± 4 kJ/mol  (addition)
- C[C@H](/C(Br)=C\O)[C@H]1O[C@@H](S)[C@@H]1O: reaction energy -91 ± 4 kJ/mol  (addition)
- C[C@@H]([C@H]1O[C@@H](S)[C@@H]1O)[C@H](Br)C=O: reaction energy -113 ± 4 kJ/mol  (addition)